Calculated relative energies of isomers, kJ/mol (gas phase, electronic energies; best shapes found; machine-learned potential)

CC(=O)NC(=O)CC(=O)[O-]  0
CC(=O)NC(=O)/C=C(/[O-])O  37 ± 3
CC(=O)OC(=O)CC(=N)[O-]  143 ± 3

---

C=C(C)CC(O)=S  0
CC1(C)COC1=S  28 ± 2
C/C(=C\O)CC=S  65 ± 2
C=C1SC1(C)CO  85 ± 2
CC1(CO)CC1=S  131 ± 2

---

C=C[C@@H](O)[C@H](O)CCF  0
C[C@@H]1O[C@H](CCF)[C@@H]1O  24 ± 3
C[C@H]1O[C@H](CCF)[C@@H]1O  27 ± 3

---

C[C@H]1C[C@@H](O)[C@H](N(C)C)O1  0
C=CC[C@@H](O)[C@@H](O)N(C)C  49 ± 3
CN(C)[C@H](O)[C@H](O)C1CC1  70 ± 3

---

FC=C=COC=P  0
OC(C#CF)C=P  36 ± 2
FC#C[C@@H]1O[C@@H]1P  84 ± 2

---

O=C(/C=C(/[O-])O)c1ccc(Cl)cc1  0
O=C([O-])CC(=O)c1ccc(Cl)cc1  36 ± 4
O=C(/C=C(\[O-])O)c1ccc(Cl)cc1  53 ± 4

---

C#C[C@@]1(C)CCC(=O)[C@H]1C  0
C#CC(C)(CC)C(C)=C=O  104 ± 2
CC#COC=C=C(C)CC  255 ± 2

---

C[Si](C)(N)O[C@@H]1S[C@H]1O  0
C[Si@@H](N)CO[C@H](S)C=O  202 ± 3
C[Si@@H](N)CO[C@H](O)C=S  206 ± 3
C[Si@@H](N)CO[C@@H]1S[C@H]1O  215 ± 3
C[SiH](N)CO/C(S)=C/O  223 ± 3

---

CC#C[C@@H](O)[C@@H](O)CB(O)O  0
C/C(O)=C1\[C@@H](O)[C@@H]1CB(O)O  39 ± 3
C/C=C1/O[C@H]1[C@@H](O)CB(O)O  53 ± 3

---

OC1=C=CCC(F)=CC1  0
C/C=C(/F)C(=O)C1=CC1  63 ± 3
C=C/C(F)=C(/O)C1=CC1  76 ± 3
OC1(C2=CC2)CC=C1F  146 ± 3
OC(C/C=C/F)=C1C=C1  154 ± 3